Calculated reactions and barriers (gas phase, no zero-point energy; products apart; from a machine-learned potential)

reactant: C=[C:1]([OH:2])[CH2:3]C(Cl)=[C:4](Cl)Cl
product: C=[C:1]=[O:2].ClC(=[CH2:3])[CH:4](Cl)Cl
bonds: broken C1–C3, O2–H5; formed C4–H5
barrier: 215 ± 3 kJ/mol
reaction energy: 72 ± 3 kJ/mol

reactant: O[C:2](C[C:3](Cl)=[C:4](Cl)Cl)=[CH2:1]
product: O[C@:2]12C[C@@:3]1(Cl)[C:4](Cl)(Cl)[CH2:1]2
bonds: formed C1–C4, C2–C3
barrier: 255 ± 9 kJ/mol
reaction energy: 51 ± 3 kJ/mol

* * *

reactant: CCC(C=C1NCC[NH:2]1)=[CH2:1]
product: CC/C(=C/C1=[N:2]CCN1)[CH3:1]
bonds: broken N2–H3; formed C1–H3
barrier: 101 ± 3 kJ/mol
reaction energy: -41 ± 3 kJ/mol

reactant: C=C(CC)[CH:1]=C1NCC[NH:2]1
product: C=C(CC)/[C-:1]=C1\NCC[NH2+:2]1
bonds: broken C1–H3; formed N2–H3
barrier: 348 ± 3 kJ/mol
reaction energy: 293 ± 3 kJ/mol

* * *

reactant: CN[C@@:1]12[NH:2][C@@H:3]1[S:4]2
product: CN[C:1](=[NH:2])[CH:3]=[S:4]
bonds: broken C1–S4, N2–C3
barrier: 7 ± 2 kJ/mol
reaction energy: -207 ± 2 kJ/mol

reactant: CN[C@@:1]12[NH:2][C@@H:3]1[S:4]2
product: CN[C:1]([CH:3]=[NH:2])=[S:4]
bonds: broken C1–N2, C3–S4
barrier: 49 ± 2 kJ/mol
reaction energy: -243 ± 2 kJ/mol

* * *

reactant: CO[C:1]1([CH3:2])COCC(=[S:3])[CH2:4]1
product: CO[C:1](COCC([SH:3])=[CH2:4])=[CH2:2]
bonds: broken C1–C4, C2–H5; formed S3–H5
barrier: 203 ± 3 kJ/mol
reaction energy: 93 ± 3 kJ/mol

reactant: C[O:1][C:2]1(C)COCC(=S)[CH2:3]1
product: C[C:2]1=[CH:3]C(=S)COC1.C[OH:1]
bonds: broken O1–C2, C3–H4; formed O1–H4
barrier: 246 ± 3 kJ/mol
reaction energy: 43 ± 3 kJ/mol

reactant: COC1(C)CC(=[S:4])[CH2:3][O:2][CH2:1]1
product: COC(C)(CC(=[CH2:3])[SH:4])[CH:1]=[O:2]
bonds: broken C1–H5, O2–C3; formed S4–H5
barrier: 257 ± 3 kJ/mol
reaction energy: 23 ± 3 kJ/mol

reactant: COC1(C)CO[CH2:1]C(=[S:2])C1
product: COC1(C)CO[CH:1]=C([SH:2])C1
bonds: broken C1–H3; formed S2–H3
barrier: 260 ± 3 kJ/mol
reaction energy: -10 ± 3 kJ/mol